Loss of ketene: 5 computed examples (electronic energies, gas phase; closed-shell steps only; ±0.02 eV)

(barrier; eV)
- C=C(C)C(C)(CN)C(C)=O → C=C(C)C(C)CN.C=C=O: 3.87
- C#C/C(=C\C=C\C)C(=C)O → C=C=C=C/C=C/C.C=C=O: 2.68
- C#CO[C@]1(C)C[C@H]1Cl → C=C=O.CC1=CC1Cl: 1.73
- C#CO[C@]1(C)C[C@H]1Cl → C=C1CC1Cl.C=C=O: 1.73
- C=C(O)CC(C)(N=O)SC → C=C=O.CSC(C)(C)N=O: 4.26